Computed activation energies (electronic energies, gas phase; relative to separate molecules; closed-shell steps only)

Reactant: C=C(N)C(C)/C(C)=N/S
Product: C=C(N)C(C)/C(C)=[NH+]/[S-]
Barrier: 2.12 ± 0.03 eV

Reactant: C=C(N)C(C)/C(C)=N/S
Product: CC(=N)C(C)/C(C)=N/S
Barrier: 2.83 ± 0.03 eV

Reactant: C=C(N)C(C)/C(C)=N/S
Product: C=C(N)/C(C)=C(\C)NS
Barrier: 2.84 ± 0.03 eV

Reactant: C=C(N)C(C)/C(C)=N/S
Product: C[C@@H]1C(=N)CN(S)[C@@H]1C
Barrier: 2.99 ± 0.09 eV

Reactant: C=C(N)C(C)/C(C)=N/S
Product: C=C=N.CC/C(C)=N/S
Barrier: 4.66 ± 0.03 eV

---

Reactant: CO[C@@]1(C=O)NC[C@]1(C)O
Product: CO/C(=C/O)NCC(C)=O
Barrier: 1.17 ± 0.03 eV

Reactant: CO[C@@]1(C=O)NC[C@]1(C)O
Product: CNC(C=O)(OC)C(C)=O
Barrier: 3.34 ± 0.03 eV

---

Reactant: CC[C@@]1(C#N)C[C@H](Br)O1
Product: C=C(C#N)CC.O=CBr
Barrier: 2.64 ± 0.09 eV

Reactant: CC[C@@]1(C#N)C[C@H](Br)O1
Product: C=CBr.CCC(=O)C#N
Barrier: 2.91 ± 0.03 eV

Reactant: CC[C@@]1(C#N)C[C@H](Br)O1
Product: C=C.N=C=C1CC(Br)O1
Barrier: 3.28 ± 0.03 eV

Reactant: CC[C@@]1(C#N)C[C@H](Br)O1
Product: CC[C@@]1(C#N)[CH-][C@H](Br)[OH+]1
Barrier: 4.13 ± 0.03 eV

Reactant: CC[C@@]1(C#N)C[C@H](Br)O1
Product: CCC(O)(C#N)/C=C/Br
Barrier: 4.16 ± 0.03 eV

---

Reactant: C=C1SC1O[SiH3]
Product: C=C(C=O)S[SiH3]
Barrier: 0.90 ± 0.02 eV

Reactant: C=C1SC1O[SiH3]
Product: O=CC(=S)C[SiH3]
Barrier: 1.40 ± 0.02 eV

Reactant: C=C1SC1O[SiH3]
Product: [SiH3]OC1CC1=S
Barrier: 1.44 ± 0.02 eV

Reactant: C=C1SC1O[SiH3]
Product: [SiH3]O/C=C1\CS1
Barrier: 1.49 ± 0.09 eV

Reactant: C=C1SC1O[SiH3]
Product: C=C(C=S)O[SiH3]
Barrier: 3.05 ± 0.02 eV

Reactant: C=C1SC1O[SiH3]
Product: [SiH3]OCC1=CS1
Barrier: 3.77 ± 0.02 eV

---

Reactant: Oc1c[nH][nH]c1=S
Product: Oc1c[nH]nc1S
Barrier: 1.79 ± 0.02 eV

Reactant: Oc1c[nH][nH]c1=S
Product: N=CC(=O)C(=N)S
Barrier: 1.96 ± 0.09 eV

Reactant: Oc1c[nH][nH]c1=S
Product: Oc1cn[nH]c1S
Barrier: 3.67 ± 0.02 eV

---

Reactant: C=C(C)P(C)Br.C=C1COOC1
Product: CC(CCC1=COOC1)P(C)Br
Barrier: 1.36 ± 0.04 eV

Reactant: C=C(C)P(C)Br.C=C1COOC1
Product: C=C(CC1(C)COOC1)P(C)Br
Barrier: 1.45 ± 0.04 eV

Reactant: C=C(C)P(C)Br.C=C1COOC1
Product: CP(Br)C(C)(C)CC1=COOC1
Barrier: 1.61 ± 0.04 eV

---

Reactant: C/C=C1/N=C(C)C(C)O1
Product: CCc1nc(C)c(C)o1
Barrier: 3.04 ± 0.03 eV

Reactant: C/C=C1/N=C(C)C(C)O1
Product: C=C/C(C)=N\C(O)=C\C
Barrier: 3.10 ± 0.03 eV

Reactant: C/C=C1/N=C(C)C(C)O1
Product: C=CC1=N[C@@H](C)[C@@H](C)O1
Barrier: 3.69 ± 0.03 eV

Reactant: C/C=C1/N=C(C)C(C)O1
Product: C/C=C(/C)C(C)OC#N
Barrier: 4.26 ± 0.03 eV

---

Reactant: C[SiH](C=O)CBr
Product: C[SiH](Br)CC=O
Barrier: 2.18 ± 0.09 eV

Reactant: C[SiH](C=O)CBr
Product: CC[SiH](Br)C=O
Barrier: 2.54 ± 0.02 eV

Reactant: C[SiH](C=O)CBr
Product: C/[Si](=C\O)CBr
Barrier: 2.74 ± 0.02 eV

Reactant: C[SiH](C=O)CBr
Product: C[Si@@H]1[C@H](O)[C@H]1Br
Barrier: 2.77 ± 0.09 eV

Reactant: C[SiH](C=O)CBr
Product: C/[Si](=C/O)CBr
Barrier: 2.80 ± 0.02 eV

Reactant: C[SiH](C=O)CBr
Product: Br.C=[Si](C)C=O
Barrier: 2.99 ± 0.11 eV